Lowest calculated barriers found (electronic energies, gas phase; relative to separate molecules)

Start: C=C=CC(=C)C.c1cc[nH]c1
  C=C(C)[C@H]1C(=C)[C@H]2C=C[C@@H]1N2   ΔE -0.48 ± 0.03 eV   barrier 1.03 ± 0.04 eV
  C=C(C)/C=C(\C)C1C=CN=C1   ΔE -0.73 ± 0.03 eV   barrier 2.13 ± 0.03 eV
  C=C=C(C(=C)C)C1C=CCN1   ΔE 0.22 ± 0.03 eV   barrier 2.51 ± 0.03 eV
  C=C/C=C(\C)Cn1cccc1   ΔE -1.36 ± 0.03 eV   barrier 3.02 ± 0.03 eV
  C=C=C[C@H](C)C[C@@H]1C=C=CN1   ΔE 2.33 ± 0.03 eV   barrier 4.33 ± 0.04 eV


Start: C=C=Cc1ccncc1.c1cc[nH]c1
  C=C(C=C1C=C[N-]C=C1)C1C=CC=[NH+]1   ΔE 1.17 ± 0.10 eV   barrier 1.23 ± 0.04 eV
  C1=CC(C/C=C/c2ccncc2)C=N1   ΔE -0.76 ± 0.04 eV   barrier 2.26 ± 0.04 eV


Start: C=C=CC(F)(F)F.c1cc[nH]c1
  FC(F)(F)/C=C1\C[C@H]2C=C[C@@H]1N2   ΔE -0.76 ± 0.04 eV   barrier 1.03 ± 0.04 eV
  C#C[C@H]([C@@H]1CC=CN1)C(F)(F)F   ΔE 0.06 ± 0.04 eV   barrier 1.96 ± 0.04 eV
  C#C[C@H]([C@H]1C=CNC1)C(F)(F)F   ΔE 0.10 ± 0.04 eV   barrier 2.04 ± 0.04 eV
  C=C(CC(F)(F)F)C1C=CN=C1   ΔE -0.94 ± 0.04 eV   barrier 2.13 ± 0.04 eV
  C=C[C@H]([C@@H]1C=CN=C1)C(F)(F)F   ΔE -0.81 ± 0.04 eV   barrier 2.23 ± 0.04 eV
  C=C=C(C1C=CCN1)C(F)(F)F   ΔE 0.20 ± 0.04 eV   barrier 2.35 ± 0.04 eV
  FC(F)(F)C=C=CC1C=CCN1   ΔE 0.18 ± 0.04 eV   barrier 2.39 ± 0.04 eV


Start: C=C=Cc1ccccc1.[SiH4]
  C=C([SiH3])/C=C1/C=CC=CC1   ΔE -0.44 ± 0.03 eV   barrier 1.70 ± 0.03 eV
  C=C=CC1=CCC=CC1[SiH3]   ΔE 0.11 ± 0.03 eV   barrier 2.05 ± 0.03 eV
  C=C=CC1([SiH3])C=CCC=C1   ΔE 0.39 ± 0.03 eV   barrier 2.12 ± 0.03 eV
  C=C([SiH3])/C=C1\C=CC=CC1   ΔE -0.40 ± 0.03 eV   barrier 2.74 ± 0.03 eV